Computed reactions and their energies (electronic energies, gas phase; reactants and products apart; closed-shell steps only)

# C=C=C1CC(C)=CC1O

| product | reaction energy (kJ/mol) |
|---|---|
| C=C[C@@]12CC(C)=C[C@@H]1O2 | -7 ± 2 |
| C=C=C1C[C@@H](C)[C@@H]2O[C@H]12 | 48 ± 2 |
| C=CC1=CC(C)=CC1O | -64 ± 2 |
| C=C=CC/C(C)=C\C=O | 32 ± 2 |
| CC1=CC2OCC=C2C1 | -56 ± 2 |

* * *

# CP(C)/C=C\Br

| product | reaction energy (kJ/mol) |
|---|---|
| CP(C)#CCBr | 179 ± 2 |
| C=P(C)=CCBr | 128 ± 2 |
| C=C(Br)P(C)C | -12 ± 2 |

* * *

# CC/C=C/C(=O)OO

| product | reaction energy (kJ/mol) |
|---|---|
| C/C=C\C=C(/O)OO | 109 ± 1 |
| CCC=C=C(O)OO | 197 ± 1 |

* * *

# C=CCN.Oc1ccccc1

| product | reaction energy (kJ/mol) |
|---|---|
| C[C@@H](CN)[C@@H]1C=CC=CC1=O | -36 ± 3 |
| NC[C@@H]1C[C@@H]2C=C[C@H]1C=C2O | 6 ± 3 |
| CC(CN)Oc1ccccc1 | -76 ± 3 |
| C=C(CN)C1(O)C=CCC=C1 | 43 ± 3 |

* * *

# CC(CN)C(N)=O

| product | reaction energy (kJ/mol) |
|---|---|
| CC(CN)C(=N)O | 55 ± 2 |
| C/C=C(/N)O.C=N | 204 ± 2 |
| C/C(CN)=C(/N)O | 103 ± 2 |
| CC(=C=O)CN.N | 171 ± 2 |
| C[C@@H]1[C@H](N)[C@]1(N)O | 145 ± 2 |
| CCCN.N=C=O | 82 ± 2 |
| C=N.CCC(N)=O | 104 ± 2 |

* * *

# C=CCCO.[N-]=[N+]=N

| product | reaction energy (kJ/mol) |
|---|---|
| OCCC1CN=NN1 | -103 ± 2 |
| OCCC1CNN=N1 | -111 ± 2 |
| CC(CCO)N=[N+]=[N-] | -91 ± 2 |
| [N-]=[N+]=NCCCCO | -74 ± 2 |
| N#N.OCCC1CN1 | -233 ± 2 |
| N=NN1CC1CCO | 37 ± 2 |

* * *

# C#[N+][O-].C=CC(C)(C)C

| product | reaction energy (kJ/mol) |
|---|---|
| CC(C)(C)C1CC=NO1 | -201 ± 3 |
| [C-]#[N+]OC(C)C(C)(C)C | -34 ± 3 |
| C=NO/C=C\C(C)(C)C | -97 ± 3 |
| C=CC(C)(C)C/C=N\O | -139 ± 3 |
| CC(C#[N+][O-])C(C)(C)C | -124 ± 3 |

* * *

# C#CCN(N)P(C)N

| product | reaction energy (kJ/mol) |
|---|---|
| C=C=C.CP(N)N=N | 75 ± 2 |
| C=C1CN(N)P(C)N1 | -103 ± 2 |
| C#C/C=N\P(C)N.N | -36 ± 2 |
| C=C1CN(P(C)N)N1 | -27 ± 2 |